Computed activation energies (gas phase, no zero-point energy; closed-shell steps only)

C=C1SC(C)CC=C1CCl

| product | barrier (kcal/mol) |
|---|---|
| C=CC/C=C(/CCl)C(C)=S | 55 ± 1 |
| CC1=C(CCl)C=CC(C)S1 | 67 ± 1 |
| CC1CC=C(CCl)C(=S)C1 | 76 ± 2 |
| [CH-]=C1[SH+]C(C)CC=C1CCl | 87 ± 1 |

BC(CNO)OO

| product | barrier (kcal/mol) |
|---|---|
| O.O=C1[BH2-][OH+]NC1 | 44 ± 1 |